Lowest calculated barriers found (gas phase, no zero-point energy; reactants and products apart; closed-shell steps only; from a machine-learned potential)

**NC1(F)C=C1C=O**
* [NH2+]=C(F)C=C=C[O-], reaction energy 5.8 ± 0.5 kcal/mol, activation energy 17.7 ± 0.5 kcal/mol
* N=C(F)C=C=CO, reaction energy -17.0 ± 0.5 kcal/mol, activation energy 27.6 ± 0.5 kcal/mol

**CC(=O)OC(=[NH2+])C[SiH3]**
* CC(=O)[NH2+]C(=O)C[SiH3], reaction energy 24.3 ± 0.6 kcal/mol, activation energy 34.5 ± 0.6 kcal/mol
* CC(=[OH+])OC(=N)C[SiH3], reaction energy 28.9 ± 0.6 kcal/mol, activation energy 38.1 ± 0.6 kcal/mol

**C[C@@]12C=N[C@@H]1C2.S=C=C1C=CS1**
* C[C@]12C[C@H]1N1[C@@H]3C=C(S3)C(=S)[C@@H]12, reaction energy -1.1 ± 0.9 kcal/mol, activation energy 26.7 ± 0.9 kcal/mol
* C[C@@]12C=N[C@@H]1[C@H]2[C@@H]1C=C(C=S)S1, reaction energy -34.4 ± 0.8 kcal/mol, activation energy 71.4 ± 0.9 kcal/mol

**C=C/N=C/C(C)N**
* C[C@@H](N)[C@H]1CC=N1, reaction energy 6.4 ± 0.5 kcal/mol, activation energy 43.7 ± 0.5 kcal/mol
* C=C/N=[C-]/C(C)[NH3+], reaction energy 63.4 ± 0.5 kcal/mol, activation energy 64.2 ± 0.5 kcal/mol
* C=CN/C=C(\C)N, reaction energy 1.9 ± 0.5 kcal/mol, activation energy 70.1 ± 0.5 kcal/mol
* C=C/C=N/C=C.N, reaction energy 13.6 ± 0.5 kcal/mol, activation energy 72.6 ± 0.5 kcal/mol
* C/C=N/[C@@H]1N[C@H]1C, reaction energy 7.8 ± 0.5 kcal/mol, activation energy 79.5 ± 0.5 kcal/mol
* NC1CCC=NC1, reaction energy -15.4 ± 0.5 kcal/mol, activation energy 82.3 ± 2.1 kcal/mol
* C/C=N/[C@@H]1C[C@H]1N, reaction energy 7.4 ± 0.5 kcal/mol, activation energy 91.2 ± 0.5 kcal/mol

**N=C1CNOC(=O)S1**
* N#CCNOC(O)=S, reaction energy 6.5 ± 0.6 kcal/mol, activation energy 53.9 ± 0.6 kcal/mol
* N=CC(=N)SC(=O)O, reaction energy -32.3 ± 0.6 kcal/mol, activation energy 58.1 ± 0.6 kcal/mol
* N=CC(N)=S.O=C=O, reaction energy -55.0 ± 0.6 kcal/mol, activation energy 63.0 ± 0.6 kcal/mol
* N=C1CN2OC2(O)S1, reaction energy 15.4 ± 0.6 kcal/mol, activation energy 67.0 ± 0.6 kcal/mol
* NC12CN1OC(=O)S2, reaction energy 11.6 ± 0.6 kcal/mol, activation energy 74.8 ± 0.6 kcal/mol

**O/C=C(\CCS)C(O)Cl**
* Cl.O=C/C(=C/O)CCS, reaction energy 6.8 ± 0.6 kcal/mol, activation energy 18.6 ± 0.6 kcal/mol
* C=C(CO)C(O)Cl.C=S, reaction energy 34.0 ± 0.6 kcal/mol, activation energy 47.4 ± 0.6 kcal/mol
* C=C(C=O)C(O)Cl.CS, reaction energy 15.2 ± 0.6 kcal/mol, activation energy 64.3 ± 0.6 kcal/mol
* O=C[C@@H](CCS)[C@@H](O)Cl, reaction energy -5.0 ± 0.6 kcal/mol, activation energy 68.6 ± 0.6 kcal/mol
* C=C/C(=C\O)C(O)Cl.S, reaction energy 20.3 ± 0.6 kcal/mol, activation energy 77.2 ± 0.6 kcal/mol